Calculated reactions, lowest barriers found (gas phase, electronic energies; products apart; closed-shell steps only)

Reactions of CB(C)C1=C(C)C1C
1. CC=C=C(C)B(C)C; barrier 41 ± 1 kcal/mol; energy change -15 ± 1 kcal/mol
2. C=C=C(CC)B(C)C; barrier 68 ± 2 kcal/mol; energy change -14 ± 1 kcal/mol
3. C=C/C(C)=C\B(C)C; barrier 68 ± 1 kcal/mol; energy change -25 ± 1 kcal/mol
4. C.C=C1C=C1B(C)C; barrier 91 ± 1 kcal/mol; energy change 29 ± 1 kcal/mol  (loss of methane)


Reactions of COCC(C)NO
1. COCC(C)[NH2+][O-]; barrier 47 ± 1 kcal/mol; energy change 17 ± 1 kcal/mol  ([1,2] hydrogen shift)
2. COCC(C)=N.O; barrier 62 ± 1 kcal/mol; energy change -28 ± 1 kcal/mol  (loss of water)
3. CNC(O)COC; barrier 86 ± 1 kcal/mol; energy change -31 ± 1 kcal/mol


Reactions of FCC1=CC=CSC1
1. C=C(/C=C\C=S)CF; barrier 32 ± 1 kcal/mol; energy change 21 ± 1 kcal/mol  (ring opening)
2. FCC1=CSCC=C1; barrier 51 ± 1 kcal/mol; energy change 1 ± 1 kcal/mol  ([1,5] hydrogen shift)
3. FCC1=CCC=[S+][CH-]1; barrier 54 ± 1 kcal/mol; energy change 28 ± 1 kcal/mol  (hydrogen shift)
4. F/C=C1\C=CCSC1; barrier 68 ± 1 kcal/mol; energy change 3 ± 1 kcal/mol  ([1,5] hydrogen shift)
5. FC[C@H]1C=C[C@H]2S[C@H]21; barrier 74 ± 1 kcal/mol; energy change 5 ± 1 kcal/mol